Computed reactant, transition state and product (gas phase, no zero-point energy; ±0.03 eV)

CN1CNCSC1=O → C=NCN(C)C(=O)S

16
reactant, positions in Å
C 1.47 1.26 -0.73
N 0.33 0.53 -0.22
C 0.31 -0.90 -0.49
N -0.25 -1.67 0.63
C -1.19 -0.91 1.41
S -2.23 0.24 0.44
C -0.87 1.21 -0.18
O -1.00 2.37 -0.49
H 1.50 1.26 -1.82
H 1.41 2.29 -0.39
H 2.38 0.80 -0.34
H -0.26 -1.09 -1.41
H 1.34 -1.20 -0.66
H -0.71 -2.48 0.24
H -1.86 -1.59 1.93
H -0.66 -0.30 2.14

16
transition state, 1.76 eV above the reactant
C 1.33 1.28 -0.66
N 0.12 0.52 -0.36
C 0.14 -0.86 -0.60
N -0.41 -1.60 0.60
C -0.42 -1.12 1.77
S -2.55 0.20 -0.36
C -1.15 1.21 -0.42
O -1.09 2.43 -0.46
H 1.52 1.34 -1.74
H 1.19 2.28 -0.29
H 2.19 0.82 -0.18
H -0.50 -1.19 -1.42
H 1.16 -1.22 -0.73
H -0.92 -2.45 0.41
H -0.90 -1.67 2.57
H 0.01 -0.14 1.92

16
product, 0.58 eV relative to the reactant
C 0.94 1.52 -0.27
N -0.17 0.61 -0.50
C 0.10 -0.80 -0.38
N -0.27 -1.30 0.93
C 0.66 -1.80 1.63
S -2.80 0.06 -0.88
C -1.37 1.14 -0.85
O -1.52 2.31 -1.15
H 1.59 1.59 -1.15
H 0.54 2.51 -0.06
H 1.52 1.18 0.58
H -0.48 -1.34 -1.13
H 1.17 -0.95 -0.59
H -2.35 -0.84 0.01
H 0.44 -2.18 2.62
H 1.70 -1.88 1.28

Bond lengths, start to saddle to product (Å; atoms in order): N4–H14 1.01, 1.01, 2.32; C5–S6 1.83, 3.29, 4.66; S6–H14 3.12, 3.21, 1.34


CC[C@@](C)(N)[C@@H](F)NS → CCC(C)([NH3+])[C-](F)NS ([1,3] hydrogen shift)

22
reactant, positions in Å
C -0.63 1.91 0.54
C -0.53 0.54 1.19
C 0.30 -0.55 0.50
C 1.78 -0.19 0.46
N 0.19 -1.82 1.22
C -0.17 -0.89 -0.92
F -1.56 -1.13 -0.85
N 0.12 0.10 -1.90
S -0.14 -0.33 -3.51
H 0.34 2.29 0.22
H -1.31 1.91 -0.31
H -1.03 2.63 1.25
H -1.54 0.14 1.34
H -0.10 0.65 2.19
H 2.35 -0.97 -0.04
H 1.96 0.75 -0.06
H 2.15 -0.10 1.48
H -0.79 -2.09 1.28
H 0.51 -1.70 2.17
H 0.27 -1.83 -1.23
H -0.23 1.02 -1.68
H -1.47 -0.53 -3.51

22
transition state, 2.98 eV above the reactant
C -0.68 1.94 0.64
C -0.55 0.56 1.26
C 0.27 -0.41 0.42
C 1.75 -0.10 0.41
N 0.12 -1.82 0.99
C -0.20 -0.80 -1.00
F -1.67 -0.84 -0.86
N 0.13 0.13 -1.99
S 0.11 -0.42 -3.60
H 0.29 2.37 0.39
H -1.28 1.90 -0.27
H -1.17 2.63 1.33
H -1.56 0.15 1.39
H -0.10 0.64 2.25
H 2.28 -0.84 -0.19
H 1.92 0.87 -0.05
H 2.16 -0.09 1.42
H -0.82 -1.98 1.34
H 0.82 -2.09 1.68
H 0.19 -2.20 -0.07
H -0.35 1.03 -1.93
H -1.18 -0.78 -3.73

22
product, 2.92 eV relative to the reactant
C -0.53 1.97 0.66
C -0.47 0.56 1.22
C 0.29 -0.44 0.33
C 1.78 -0.18 0.30
N 0.09 -1.79 1.02
C -0.21 -0.83 -1.05
F -1.69 -0.98 -0.76
N -0.05 0.19 -1.99
S -0.12 -0.23 -3.63
H 0.45 2.34 0.36
H -1.19 2.03 -0.20
H -0.92 2.66 1.41
H -1.49 0.20 1.35
H 0.00 0.58 2.21
H 2.29 -0.94 -0.29
H 1.97 0.78 -0.17
H 2.21 -0.15 1.31
H -0.92 -1.97 0.98
H 0.44 -1.87 1.97
H 0.51 -2.46 0.36
H -0.57 1.05 -1.83
H -1.38 -0.70 -3.72

Bond lengths, start to saddle to product (Å; atoms in order): C6–H20 1.09, 1.72, 2.26; N5–H20 2.46, 1.13, 1.03